[1,3] hydrogen shift, calculated reaction energy and barrier (gas phase, no zero-point energy; closed-shell steps only; machine-learned potential, ±3 kJ/mol)

(reaction energy, barrier; kJ/mol)
C=C(O)S[Si]1(C)CC1=N → CC(=O)S[Si]1(C)CC1=N: -87, 213
CN[C@@H](CC=S)C[C@H](C)S → CN[C@@H](/C=C\S)C[C@H](C)S: -3, 252
C=C(S)CONC → C=C(S)[CH-]O[NH2+]C: 250, 252
CC(SCCl)C(=S)C(C)(O)O → C/C(SCCl)=C(\S)C(C)(O)O: 30, 266
CC(=S)/C=C(/C)O → C=C(S)/C=C(/C)O: 60, 292
COC[C@@]1(C)OC[C@@H]1C=O → COCC1(C)OC/C1=C\O: 45, 308
CCC1=NNPC1 → C/C=C1/CPNN1: 57, 319
CC1=C(N)[C@@H](F)CC[C@H]1O → CC1=C([NH3+])[C-](F)CCC1O: 293, 338
CCN(C=N)C1(C)CN1 → CC[NH+](C=N)C1(C)[CH-]N1: 334, 341
CNC1(C)CC(=O)CO1 → CNC1(C)CC(O)=CO1: 57, 344